Calculated relative energies of isomers, kJ/mol (gas phase, electronic energies; best shapes found; ±3 kJ/mol)

NCOC1=CC(O)CC(=O)S1 < NCOC(=S)CC(O)C=C=O < NCO/C(S)=C/C(O)C=C=O
0, 46, 125

O=C=NC1=CCC1=O < C=CC(=C=O)N=C=O < C=C=C(C=O)N=C=O < C=C=C1NC(=O)C1=O
0, 32, 48, 112

C=C1C(=O)CNC1=C=COC < C=C1C(=O)CN/C1=C/[C]OC < C=C1C(=O)CNC1C#COC < COC#C[C@]12C[C@H]1C(=O)CN2 < C#CC(=O)CNC=C=COC < C=C=C1CNC=C=C(OC)O1
0, 68, 73, 93, 156, 179

CC1=CC2=C(CNC2)NC1 < C=C1C=C2CNCC2NC1 < C=C/C=C1/CNCC1N=C
0, 21, 92